Isomers by computed energy, kJ/mol (electronic energies, gas phase; best shapes found; ±3 kJ/mol)

C=C(C(C)=O)c1ccncc1 < C=C(CC=O)c1ccncc1 < C=C(c1ccncc1)C1CO1
0, 28, 120